Lowest calculated barriers found (electronic energies, gas phase; reactants and products apart; closed-shell steps only; from a machine-learned potential)

{
 "reactant": "C/N=C/OCCS",
 "reactions_kcal_mol": [
  {
   "product": "CNC1OCCS1",
   "barrier": 29.6,
   "reaction_energy": -4.2,
   "error": 0.5
  },
  {
   "product": "C=CS.CNC=O",
   "barrier": 46.6,
   "reaction_energy": 3.5,
   "error": 0.5
  }
 ]
}


{
 "reactant": "Br.CC(C)CC(=O)Cl",
 "reactions_kcal_mol": [
  {
   "product": "CC(C)CC(=O)Br.Cl",
   "barrier": 20.2,
   "reaction_energy": -1.4,
   "error": 0.6
  },
  {
   "product": "CC(C)CC(O)(Cl)Br",
   "barrier": 31.4,
   "reaction_energy": 1.7,
   "error": 0.6,
   "type": "addition"
  }
 ]
}


{
 "reactant": "N#COC1(Cl)OCO1",
 "reactions_kcal_mol": [
  {
   "product": "O=C=NC1(Cl)OCO1",
   "barrier": 38.9,
   "reaction_energy": -24.3,
   "error": 0.6,
   "type": "[1,3] shift of a group"
  },
  {
   "product": "C=O.N#COC(=O)Cl",
   "barrier": 39.9,
   "reaction_energy": -3.5,
   "error": 0.6,
   "type": "retro-[2+2] cycloaddition"
  },
  {
   "product": "O=C=NCOC(=O)Cl",
   "barrier": 43.3,
   "reaction_energy": -54.5,
   "error": 0.6
  },
  {
   "product": "N#CCl.O=C1OCO1",
   "barrier": 49.7,
   "reaction_energy": -17.5,
   "error": 0.6
  }
 ]
}


{
 "reactant": "CP(C)CC(=O)Cl.N",
 "reactions_kcal_mol": [
  {
   "product": "CP(C)CC(N)=O.Cl",
   "barrier": 15.2,
   "reaction_energy": -8.9,
   "error": 0.6
  },
  {
   "product": "CP(C)CC(N)(O)Cl",
   "barrier": 35.6,
   "reaction_energy": -3.1,
   "error": 0.6,
   "type": "addition"
  }
 ]
}


{
 "reactant": "NC1(O)CC=C1CCl",
 "reactions_kcal_mol": [
  {
   "product": "C=C/C(CCl)=C(\\N)O",
   "barrier": 36.4,
   "reaction_energy": -13.8,
   "error": 0.6,
   "type": "ring opening"
  },
  {
   "product": "NC(=O)C/C=C/CCl",
   "barrier": 47.1,
   "reaction_energy": -30.5,
   "error": 0.6
  },
  {
   "product": "N=C1CC=C1CCl.O",
   "barrier": 53.6,
   "reaction_energy": 11.1,
   "error": 0.6,
   "type": "loss of water"
  },
  {
   "product": "N=C(O)C/C=C/CCl",
   "barrier": 55.8,
   "reaction_energy": -19.9,
   "error": 0.6
  },
  {
   "product": "C=C1C=CC1(N)O.Cl",
   "barrier": 60.4,
   "reaction_energy": 20.2,
   "error": 0.6,
   "type": "loss of hydrogen chloride"
  },
  {
   "product": "NC1=CC=C1CCl.O",
   "barrier": 68.8,
   "reaction_energy": 46.7,
   "error": 0.6,
   "type": "loss of water"
  },
  {
   "product": "N[C@@]12CC[C@]1(CCl)O2",
   "barrier": 77.9,
   "reaction_energy": 10.5,
   "error": 0.6
  }
 ]
}


{
 "reactant": "C=C=C(C(=O)O)N(C)CC",
 "reactions_kcal_mol": [
  {
   "product": "C=C/C(C(=O)[O-])=[N+](\\C)CC",
   "barrier": 25.4,
   "reaction_energy": -6.1,
   "error": 0.7,
   "type": "[1,4] hydrogen shift"
  },
  {
   "product": "CC#CN(C)CC.O=C=O",
   "barrier": 42.8,
   "reaction_energy": -5.0,
   "error": 0.7,
   "type": "loss of carbon dioxide"
  },
  {
   "product": "C=C.C=C/C(=N\\C)C(=O)O",
   "barrier": 53.4,
   "reaction_energy": 8.2,
   "error": 0.7,
   "type": "loss of ethylene"
  },
  {
   "product": "C#CC(=C=O)N(C)CC.O",
   "barrier": 72.9,
   "reaction_energy": 43.4,
   "error": 0.8,
   "type": "loss of water"
  }
 ]
}


{
 "reactant": "CO.O=C(Cl)CC(F)(F)F",
 "reactions_kcal_mol": [
  {
   "product": "COC(=O)CC(F)(F)F.Cl",
   "barrier": 15.6,
   "reaction_energy": -14.9,
   "error": 0.7
  },
  {
   "product": "COC(O)(Cl)CC(F)(F)F",
   "barrier": 36.0,
   "reaction_energy": -8.2,
   "error": 0.7,
   "type": "addition"
  },
  {
   "product": "CO.O/C(Cl)=C/C(F)(F)F",
   "barrier": 47.6,
   "reaction_energy": 19.1,
   "error": 0.7,
   "type": "hydrogen shift, carried by another molecule"
  }
 ]
}


{
 "reactant": "NCC(=O)Cl.[SiH4]",
 "reactions_kcal_mol": [
  {
   "product": "NCC(Cl)O[SiH3]",
   "barrier": 38.8,
   "reaction_energy": -33.7,
   "error": 0.4,
   "type": "addition"
  }
 ]
}


{
 "reactant": "CN[C@@H]1NOC[C@H]1O",
 "reactions_kcal_mol": [
  {
   "product": "CN.OC1C=NOC1",
   "barrier": 54.0,
   "reaction_energy": 8.4,
   "error": 0.6,
   "type": "loss of methylamine"
  },
  {
   "product": "CNC1C=CON1.O",
   "barrier": 77.2,
   "reaction_energy": 11.9,
   "error": 0.6,
   "type": "loss of water"
  },
  {
   "product": "CNC1C=NOC1.O",
   "barrier": 77.5,
   "reaction_energy": 1.9,
   "error": 0.6,
   "type": "loss of water"
  },
  {
   "product": "CNC1=CCON1.O",
   "barrier": 82.7,
   "reaction_energy": 9.8,
   "error": 0.6,
   "type": "loss of water"
  }
 ]
}


{
 "reactant": "C#C/C(C)=C(/C)O",
 "reactions_kcal_mol": [
  {
   "product": "C=C=C(C)C(C)=O",
   "barrier": 37.9,
   "reaction_energy": -9.6,
   "error": 0.3,
   "type": "[1,5] hydrogen shift"
  },
  {
   "product": "C=C=C(C)C(=C)O",
   "barrier": 79.4,
   "reaction_energy": 2.4,
   "error": 0.3,
   "type": "[1,5] hydrogen shift"
  }
 ]
}


{
 "reactant": "CO[C@@H]1[C@H]2CNN[C@]21C",
 "reactions_kcal_mol": [
  {
   "product": "C=C1[C@H](CNN)[C@H]1OC",
   "barrier": 78.3,
   "reaction_energy": 28.9,
   "error": 0.6
  },
  {
   "product": "COC1CCNN=C1C",
   "barrier": 86.2,
   "reaction_energy": -22.5,
   "error": 0.6
  },
  {
   "product": "CO[C@@H]1CCN2N[C@@]12C",
   "barrier": 96.2,
   "reaction_energy": -5.5,
   "error": 0.7
  },
  {
   "product": "C=NN[C@]1(C)C[C@H]1OC",
   "barrier": 115.2,
   "reaction_energy": 8.0,
   "error": 0.6
  }
 ]
}


{
 "reactant": "N=C/C(C(N)=S)=C(\\N)ON",
 "reactions_kcal_mol": [
  {
   "product": "N=C1SC(N)(ON)/C1=C/N",
   "barrier": 22.3,
   "reaction_energy": 12.3,
   "error": 0.7
  },
  {
   "product": "N=C(ON)/C(=C\\N)C(N)=S",
   "barrier": 37.8,
   "reaction_energy": -5.5,
   "error": 0.8,
   "type": "[1,5] hydrogen shift"
  },
  {
   "product": "N=C/C(C(=N)S)=C(\\N)ON",
   "barrier": 47.9,
   "reaction_energy": 20.4,
   "error": 0.8,
   "type": "[1,3] hydrogen shift"
  }
 ]
}